Calculated reactions, lowest barriers found (gas phase, electronic energies; products apart; from a machine-learned potential, ±2 kJ/mol)

reactant: C[BH2-][NH+]1CC1NC(C)=O
product: CBNCCNC(C)=O
reaction energy: -202 kJ/mol
barrier: 175 kJ/mol

reactant: C[BH2-][NH+]1CC1NC(C)=O
product: C=[N+]([BH2-]C)CNC(C)=O
reaction energy: -46 kJ/mol
barrier: 321 kJ/mol

reactant: C[BH2-][NH+]1CC1NC(C)=O
product: C.C[BH2-][NH+]1CC1N=C=O
reaction energy: 78 kJ/mol
barrier: 382 kJ/mol


reactant: CN(N)C(C#N)C=O
product: CN=N.N#C/C=C/O
reaction energy: 64 kJ/mol
barrier: 152 kJ/mol

reactant: CN(N)C(C#N)C=O
product: C/N=C(\C#N)C=O.N
reaction energy: -45 kJ/mol
barrier: 197 kJ/mol

reactant: CN(N)C(C#N)C=O
product: C=NN.N#C/C=C/O
reaction energy: 55 kJ/mol
barrier: 198 kJ/mol

reactant: CN(N)C(C#N)C=O
product: CN1N[C@@H](O)[C@@H]1C#N
reaction energy: 33 kJ/mol
barrier: 201 kJ/mol

reactant: CN(N)C(C#N)C=O
product: CN(N)/C(C#N)=C/O
reaction energy: 11 kJ/mol
barrier: 280 kJ/mol